Calculated reactions, lowest barriers found (gas phase, electronic energies; products apart; closed-shell steps only)

reaction, reaction energy, barrier (kcal/mol)
C/N=C1\C(=S)N2N[C@@H]1[C@H](C)O2>>C/N=C1/C=[NH+]N=C1[S-].CC=O  -18.9 ± 0.8  4.4 ± 0.8
C/N=C1\C(=S)N2N[C@@H]1[C@H](C)O2>>C=NC1=C(S)N2N[C@@H]1[C@H](C)O2  13.7 ± 0.8  38.8 ± 0.8
CO/C(C)=C\C(Cl)Br>>COC(C)(Br)/C=C/Cl  -2.3 ± 0.6  25.2 ± 0.6
CCC/C(CC)=C(\O)CC>>CCCC(CC)C(=O)CC  -9.2 ± 0.4  65.8 ± 0.5
CCC/C(CC)=C(\O)CC>>C=C(CC)C(=O)CC.CC  9.0 ± 0.4  66.1 ± 0.4
C#CC(O)(SC)/C(N=O)=N/N>>C#CC(O)(SC)/C(N=N)=N/O  -3.0 ± 2.1  5.2 ± 2.1
C#CC(O)(SC)/C(N=O)=N/N>>C=C=C(O)/C(N=O)=N/N.C=S  23.3 ± 2.1  37.8 ± 2.1
C#CC(O)(SC)/C(N=O)=N/N>>C#CC(=O)/C(N=O)=N/N.CS  13.8 ± 2.1  46.8 ± 2.1
C=C/C(F)=C(\C=N)CO>>C=C=C(F)/C(=C\N)CO  17.0 ± 0.6  37.4 ± 0.7
C=C/C(F)=C(\C=N)CO>>C/C=C(/F)C(=C=N)CO  8.1 ± 0.6  39.5 ± 0.7
C=C/C(F)=C(\C=N)CO>>N=CC1(CO)CC=C1F  8.5 ± 0.6  44.1 ± 0.6
C=C/C(F)=C(\C=N)CO>>OC[C@@]12N[C@@H]1CC=C2F  2.6 ± 0.6  50.8 ± 2.1
C=C/C(F)=C(\C=N)CO>>OCC1=CN[C@@H]2C[C@]12F  2.8 ± 0.7  56.7 ± 0.7
C=C/C(F)=C(\C=N)CO>>C=C[C@@H](F)[C@]1(C=N)CO1  17.6 ± 0.6  83.6 ± 0.7
CC(Br)C(=N)CO>>C[C@@H](Br)[C@H](N)C=O  -3.1 ± 0.5  38.7 ± 0.6
CC(Br)C(=N)CO>>Br.C=CC(=N)CO  19.4 ± 0.5  57.6 ± 0.5
CC(Br)C(=N)CO>>CC(Br)/C(N)=C\O  4.2 ± 0.5  68.8 ± 0.5
CC(Br)C(=N)CO>>CCBr.N#CCO  12.1 ± 0.5  101.8 ± 0.5
CC(Br)C(=N)CO>>C=O.CC(Br)C=N  23.7 ± 0.5  104.0 ± 0.5
CC(Br)C(=N)CO>>CC(Br)CC(=N)O  -14.8 ± 0.5  114.8 ± 0.5